Calculated relative energies of isomers, kcal/mol (electronic energies, gas phase; best shapes found; ±0.7 kcal/mol)

| isomer | energy |
|---|---|
| CC1(O)CC=CO[Si]1(C)C | 0 |
| C[Si](C)(C)C1=CCC(O)O1 | 22 |
| C[Si](C)(C)C(=O)CCC=O | 24 |
| C[Si](C)(C)C1(O)CC=CO1 | 29 |
| C[Si](C)(C)C(=O)C/C=C\O | 30 |
| C[Si](C)(C)/C(O)=C/CC=O | 31 |